Calculated relative energies of isomers, kJ/mol (gas phase, no zero-point energy; best shapes found; from a machine-learned potential, ±1.5 kJ/mol)

| isomer | energy |
|---|---|
| COC1=CC(=O)C(C)O1 | 0 |
| CO/C=C1/OC(C)C1=O | 154 |
| COC#CC(=O)C(C)O | 201 |
| COC#C/C(O)=C(/C)O | 236 |